Computed reactant, transition state and product (electronic energies, gas phase; ±0.7 kcal/mol)

COC/C=C/C(=O)OC.[Cl-] → CCl.COC(=O)/C=C/C[O-] (substitution at carbon)

Reactant (Å):
C -0.5 0.5 0.6
C 0.9 0.3 0.4
C 1.6 -0.9 0.8
O 2.8 -1.0 0.9
O 0.8 -1.9 1.1
C 1.5 -3.1 1.5
C -1.2 1.7 0.2
O -2.3 1.4 -0.6
C -1.9 1.2 -1.9
H -1.0 -0.4 1.0
H 1.4 1.1 -0.1
H 2.0 -2.9 2.5
H 2.2 -3.4 0.8
H 0.8 -3.8 1.7
H -1.6 2.1 1.1
H -0.5 2.4 -0.2
H -1.2 2.0 -2.3
H -2.8 1.1 -2.6
H -1.3 0.3 -2.0
Cl 1.3 3.2 -1.8

Transition state (Å), 41.9 kcal/mol above it:
C -0.7 0.4 0.7
C 0.6 0.2 0.9
C 1.3 -1.0 1.1
O 2.5 -1.1 1.3
O 0.5 -2.1 1.3
C 1.1 -3.3 1.6
C -1.4 1.6 0.3
O -2.0 1.4 -0.9
C -0.6 1.9 -2.4
H -1.3 -0.5 0.9
H 1.3 1.1 0.7
H 1.7 -3.2 2.5
H 1.8 -3.6 0.7
H 0.3 -4.0 1.7
H -2.1 1.9 1.1
H -0.6 2.5 0.3
H -0.7 2.9 -2.0
H -1.4 1.6 -3.0
H -0.0 1.2 -1.9
Cl 0.7 2.4 -3.9

Product (Å), at 36.3 kcal/mol:
C -0.8 0.4 0.8
C 0.6 0.2 0.9
C 1.2 -1.0 1.2
O 2.4 -1.2 1.3
O 0.4 -2.1 1.3
C 1.1 -3.3 1.6
C -1.5 1.7 0.4
O -2.1 1.4 -0.8
C -0.3 1.9 -2.7
H -1.4 -0.5 1.0
H 1.2 1.1 0.8
H 1.7 -3.2 2.5
H 1.7 -3.6 0.7
H 0.3 -4.1 1.7
H -2.2 2.0 1.3
H -0.7 2.5 0.4
H -0.5 2.8 -2.1
H -1.2 1.5 -3.1
H 0.2 1.2 -2.1
Cl 0.8 2.4 -4.0

Changing bonds at start, saddle and product (Å; atoms numbered as listed): O8–C9 1.42, 2.10, 2.69; C9–Cl20 3.74, 2.12, 1.82